Computed reactions and their energies (gas phase, electronic energies; relative to separate molecules; from a machine-learned potential, ±3 kJ/mol)

Reactant: FC1C=CN=C1.O=C[SiH2]Cl
Product: F[C@@H]1[C@@H]2C=N[C@H]1O[C@@H]2[SiH2]Cl
Reaction energy: -110 kJ/mol

Reactant: FC1C=CN=C1.O=C[SiH2]Cl
Product: O=C[Si@@H](Cl)[C@H]1C=NC[C@H]1F
Reaction energy: -167 kJ/mol

Reactant: FC1C=CN=C1.O=C[SiH2]Cl
Product: O[C@@H]([SiH2]Cl)[C@H]1C=C(F)C=N1
Reaction energy: -126 kJ/mol

Reactant: FC1C=CN=C1.O=C[SiH2]Cl
Product: O=C[Si@@H](Cl)[C@@H]1N=CC[C@@H]1F
Reaction energy: -164 kJ/mol

Reactant: FC1C=CN=C1.O=C[SiH2]Cl
Product: O=C([SiH2]Cl)[C@@H]1N=CC[C@H]1F
Reaction energy: -158 kJ/mol